Calculated start, saddle point and product (electronic energies, gas phase; ±0.7 kcal/mol)

O=C/C=C/C(=O)O.O=N[O-] → O=NOC(/C=C\[O-])C(=O)O (addition)

Reactant (Å):
C -0.055 1.284 0.128
C -0.472 0.011 0.190
C -0.880 -0.589 1.490
O -0.768 -0.001 2.551
C 0.331 1.951 -1.114
O 0.733 3.093 -1.190
O 0.193 1.186 -2.223
H 0.035 1.876 1.027
H -0.563 -0.616 -0.683
H -1.364 -1.567 1.418
H 0.495 1.745 -2.947
O 1.803 -2.901 0.754
N 0.688 -2.401 0.535
O -0.117 -3.032 -0.194

Transition state (Å), 11.3 kcal/mol above it:
C 0.256 0.449 0.254
C -1.097 0.077 0.196
C -1.913 0.160 1.349
O -1.593 0.543 2.483
C 0.880 0.980 -0.989
O 1.540 1.991 -1.064
O 0.628 0.229 -2.085
H 0.533 1.034 1.121
H -1.517 -0.329 -0.711
H -2.967 -0.146 1.176
H 1.086 0.681 -2.802
O 1.427 -0.815 0.567
N 1.010 -1.950 0.037
O 1.789 -2.862 0.212

Product (Å), at 10.1 kcal/mol:
C 0.370 0.265 0.300
C -1.061 0.009 0.241
C -1.863 0.338 1.334
O -1.520 0.833 2.432
C 0.885 0.944 -0.940
O 1.263 2.090 -1.013
O 0.864 0.144 -2.035
H 0.590 0.894 1.158
H -1.504 -0.428 -0.642
H -2.941 0.123 1.172
H 1.175 0.707 -2.754
O 1.298 -0.914 0.546
N 0.878 -2.025 -0.118
O 1.626 -2.939 0.060

Changing bonds at start, saddle and product (Å; atoms numbered as listed): C1-O12 4.62, 1.75, 1.52